Isomers by computed energy, kJ/mol (electronic energies, gas phase; best shapes found; machine-learned potential, ±2 kJ/mol)

| isomer | energy |
|---|---|
| C=C(O)/C=N/O | 0 |
| O=C1CN(O)C1 | 64 |
| C=C(O)CN=O | 90 |

| isomer | energy |
|---|---|
| CC1=N[C@@H](C)C[C@@H](C)[C@@H]1Cl | 0 |
| CC1=N[C@@H](C)C[C@H](C)[C@@H]1Cl | 2 |
| C/C=N/C(C)=C(/Cl)C(C)C | 83 |
| CC/N=C(/C)C(Cl)=C(C)C | 85 |
| CC1=N[C@@H](C)[C@@]1(Cl)C(C)C | 89 |
| C=CN/C(C)=C(/Cl)C(C)C | 107 |

| isomer | energy |
|---|---|
| CC(C)C(S)CC(C)(C)O | 0 |
| C[C@H](CC(C)(C)O)[C@@H](C)S | 8 |
| CC(C)C(S)C(C)(C)CO | 32 |

| isomer | energy |
|---|---|
| C/N=C(/C)NNC | 0 |
| C=C(NC)NNC | 34 |
| C=C([N-]C)[NH2+]NC | 177 |
| C=C([N-]NC)[NH2+]C | 187 |

| isomer | energy |
|---|---|
| C/C(CO)=N\C=O | 0 |
| CC1(NC=O)CO1 | 25 |
| C=C(CO)/N=C\O | 37 |

| isomer | energy |
|---|---|
| O=C(O)C(=O)[SiH2]O | 0 |
| OC1=C(O)O[SiH2]O1 | 26 |
| O=C(O)C1(O)O[SiH2]1 | 128 |